Isomers, calculated energies in kJ/mol (electronic energies, gas phase; best shapes found; machine-learned potential)

O=C(F)NC[SiH3]  0
NC([SiH3])C(=O)F  37 ± 2
O[C@@]1(F)N[C@@H]1[SiH3]  161 ± 2
O/C(F)=[NH+]/[CH-][SiH3]  268 ± 2

---

CC#CC#CC(=[SiH2])C=O  0
CC#CC#CC(=O)C=[SiH2]  4 ± 3
CC#CC#CC(=[SiH-])C=[OH+]  15 ± 3
CC#CC#C[C@@]12O[C@@H]1[SiH2]2  146 ± 3
C=C=C=C=C[C@@]12O[C@@H]1[SiH2]2  185 ± 3
CC#CC#CC1=[O+]C1[SiH2-]  263 ± 9